Loss of hydrogen chloride, calculated (gas phase, no zero-point energy; products apart; closed-shell steps only; ±2 kJ/mol)

(reaction energy; kJ/mol)
CSCC(N)C(=O)Cl → CSCC(N)=C=O.Cl: 142
C=C=C(C)C(N)CCl → C=C=C(C)C(=C)N.Cl: 40
O[C@]1(Cl)CC[C@@H](Cl)S1 → Cl.O=C1CCC(Cl)S1: -7
C[C@H]1[C@H](O)[C@@H]1Cl → CC1=CC1O.Cl: 141
CO[C@]1(C)CCN(C)[C@]1(S)Cl → COC1(C)CCN(C)C1=S.Cl: -30
CO[C@H]1C[C@]1(C)[C@@H](O)Cl → CO[C@H]1C[C@]1(C)C=O.Cl: 36
[SiH3]C1(Cl)CC[SiH2]1 → Cl.[SiH2]=C1CC[SiH2]1: 143
NPC(Cl)NC1COC1 → Cl.N/P=C/NC1COC1: 73
C/N=C(Cl)/C(N)=C\O → CN=C=C(N)C=O.Cl: 103
CC(Cl)(C#N)CNS → C/C(C#N)=C\NS.Cl: 34
C/N=C/[C@](C)(Cl)O[C@H](C)OC → C=N/C=C(\C)OC(C)OC.Cl: 73
C[C@H]1[C@H](O)[C@@H]1Cl → C/C=C/C=O.Cl: -26